Lowest calculated barriers found (electronic energies, gas phase; reactants and products apart; closed-shell steps only)

product, barrier, reaction energy (kcal/mol)

Start: C=C1NCC(O)(CO)O1
CC(=O)NCC(=O)CO	37.1 ± 0.6	-21.1 ± 0.6
C[C@@]12NC[C@@](O)(CO1)O2	44.6 ± 0.7	-5.7 ± 0.6
C=C(O)NCC(=O)CO	47.1 ± 0.6	5.6 ± 0.6
CC(=O)NC/C(O)=C/O	53.7 ± 0.7	-16.2 ± 0.6
CC1=NCC(O)(CO)O1	64.5 ± 0.6	-13.4 ± 0.6  ([1,3] hydrogen shift)
C=C1NC=C(CO)O1.O	67.1 ± 0.7	20.4 ± 0.6  (loss of water)
C=C=NCC(O)(O)CO	68.8 ± 0.7	16.3 ± 0.6

Start: C#CCC(=N)OCC=C
C#CCC(=O)NCC=C	41.9 ± 0.6	-17.1 ± 0.6  ([3,3] sigmatropic shift)
C=C=C.C=CCOC#N	57.8 ± 0.6	27.5 ± 0.6
C#CCC(N)=O.C=C=C	62.5 ± 0.6	12.7 ± 0.6
C#CC=C=N.C=CCO	75.7 ± 0.6	37.2 ± 0.6
C#CCC(=N)O.C=C=C	82.9 ± 0.7	24.4 ± 0.6
C=CCOC1=NC(=C)C1	92.4 ± 0.7	-3.2 ± 0.6

Start: C/C=C(\Cl)C#N.CP(C)NS
CC(C(Cl)=C=N)N(S)P(C)C	50.2 ± 0.9	8.9 ± 0.8  (addition)
C/C=C(\Cl)C(=N)N(S)P(C)C	54.9 ± 0.8	-11.1 ± 0.8  (addition)
C/C=C(\Cl)[C]NN(S)P(C)C	73.0 ± 0.8	51.6 ± 0.8  (addition)

Start: CC#C[C@@H](C)[C@@H](C)CN
CC1=C[C@@H](C)[C@@H](C)CN1	86.7 ± 0.6	-31.6 ± 0.6
C/C=C1/C[C@H]1[C@@H](C)CN	89.4 ± 2.1	7.4 ± 0.6
C=N.CC#CC(C)CC	106.4 ± 0.6	22.2 ± 0.6
C#CC.C/C=C(/C)CN	107.7 ± 0.7	26.1 ± 0.6

Start: CC(=N)/C(S)=C(/C)S
CC(=S)/C(S)=C(/C)N	0.4 ± 0.6	-10.2 ± 0.6  ([1,5] hydrogen shift)
CC(=N)C(=S)C(C)S	59.5 ± 0.6	-1.5 ± 0.6  ([1,3] hydrogen shift)

Start: C/C(N)=C(\S)Br.CC/C=N/CN
CCCN(CN)C(C)(N)C(=S)Br	26.4 ± 0.9	-6.2 ± 0.8  (addition)
CC[C@@H](NCN)[C@@](S)(Br)C(C)=N	27.6 ± 0.8	-12.3 ± 0.8  (addition)
CC[C@@H](/N=C\N)[C@@](S)(Br)[C@@H](C)N	43.1 ± 0.9	-25.2 ± 0.8  (addition)
C=C(N)C(S)(Br)N(CN)CCC	50.2 ± 0.9	-5.7 ± 0.8  (addition)